Calculated reaction energies (gas phase, electronic energies; products apart; closed-shell steps only; ±2 kJ/mol)

# C=C(NCC)OC

| product | reaction energy (kJ/mol) | kind |
|---|---|---|
| C=C.COC(C)=N | 36 | loss of ethylene |
| CC/N=C(/C)OC | -26 | [1,3] hydrogen shift |
| C=C=NCC.CO | 115 | loss of methanol |
| C=C.C=C(N)OC | 88 | loss of ethylene |
| C#CNCC.CO | 177 | loss of methanol |

# F[SiH]1NCNN1

| product | reaction energy (kJ/mol) | kind |
|---|---|---|
| C=NN[SiH](N)F | -20 |  |
| C=N[SiH](F)NN | 61 |  |
| F[Si-]1NCN[NH2+]1 | 124 | [1,2] hydrogen shift |
| F[Si]1=NNCN1.[H][H] | 305 | loss of hydrogen |